[1,3] hydrogen shift, calculated (gas phase, electronic energies; closed-shell steps only; machine-learned potential)

(barrier; kcal/mol)
- CN[SiH](C)/C=N/N → CN/[Si](C)=C/NN: 63.6 ± 0.5
- CCC(=C=C=C(Cl)Br)N=S → C/C=C(/C=C=C(Cl)Br)N=S: 62.9 ± 2.1
- N/C=C/O → NCC=O: 60.1 ± 0.3
- CC/N=C/NP → CCN/C=N/P: 47.5 ± 0.4
- C=C(F)/N=C(\Cl)CC → C=C(F)N/C(Cl)=C\C: 73.1 ± 0.6
- CC(C)/C=C\N → CC(C)CC=N: 70.1 ± 0.4
- N/C=C/OC(F)(F)F → N=CCOC(F)(F)F: 62.2 ± 0.6
- CC1=NCOC1 → C=C1COCN1: 76.8 ± 0.4
- C=C1NNCCC1=O → CC1=NNCCC1=O: 58.2 ± 0.6
- CN/C=C/PC(C)=S → C=C(S)P/C=C/NC: 59.8 ± 0.6